Partners for COC(=O)/C=C\C(=O)O: lowest computed barriers found (gas phase, electronic energies; relative to separate molecules; from a machine-learned potential, ±0.8 kcal/mol)

| partner | products | barrier (kcal/mol) | reaction energy (kcal/mol) |
|---|---|---|---|
| diazomethane | COC(=O)[C@H]1N=NC[C@H]1C(=O)O | 9.5 | -35.1 |
| methyl vinyl ether | COC(=O)/C=C\C(=O)OC(C)OC | 22.2 | -18.2 |
| phosphaethene | C=PC(CC(=O)O)C(=O)OC | 24.3 | -30.3 |
| hydrogen sulfide | COC(=O)C(S)C=C(O)O | 28.9 | -0.5 |
| hydrogen cyanide | COC(=O)C1C=C(O)OC=N1 | 38.8 | +1.2 |